Isomers, calculated energies in kcal/mol (gas phase, electronic energies; best shapes found; ±0.6 kcal/mol)

CC1=N[C@H](C)[C@@H](Br)O1  0.0
CC(=O)NC/C=C\Br  4.6
CC(=O)NC/C=C/Br  5.6
CC(=O)N[C@H]1C[C@@H]1Br  13.0
C=CC(Br)OC(C)=N  19.5